Computed reactions and their energies (electronic energies, gas phase; reactants and products apart; machine-learned potential, ±0.5 kcal/mol)

product, reaction energy (kcal/mol)

**C#CC[SiH2]Cl.C=P**
CPC=C=C[SiH2]Cl	-34.6
C=P/C=C/C[SiH2]Cl	-42.5
C#CC[SiH2]CPCl	-15.6
C#CC[SiH](Cl)CP	-36.3
C#CC[SiH](Cl)PC	-39.8
C#CC[SiH2]PCCl	2.8
Cl[SiH2]CC1=CCP1	-43.0
C#CC[SiH](Cl)P=C.[H][H]	-0.4